[R]NC(=S)NOC(C)=O ([1,3] hydrogen shift): computed barriers against R (gas phase, electronic energies; lowest routes found; ±0.9 kcal/mol)

R = phenyl: CC(=O)ONC(=S)Nc1ccccc1 → CC(=O)O/N=C(/S)Nc1ccccc1

R,barrier / kcal/mol,reaction energy / kcal/mol
4-pyridyl,33,+8
H,34,+7
difluoromethyl,34,+9
4-fluorophenyl,33,+7
phenyl,33,+9
amino,36,+11